[1,3] hydrogen shift, calculated barrier and reaction energy (gas phase, no zero-point energy; closed-shell steps only; machine-learned potential, ±0.5 kcal/mol)

(barrier, reaction energy; kcal/mol)
C=C(N)C(C)CCO → [CH-]=C([NH3+])C(C)CCO: 75.5, +70.6
CC1=CC(=O)CN1 → Cc1cc(O)c[nH]1: 68.3, +3.2
C/C=C(\C)C(=O)CC(C)=O → C/C=C(\C)C(=O)/C=C(/C)O: 61.6, -2.8
CC=C=C(Br)NO → C/C=C\C(Br)=N\O: 44.8, -29.3
N=C(CN)CF → NC/C(N)=C\F: 88.1, +4.5
CCCSC(=N)C(C)C → CCCSC(N)=C(C)C: 69.4, +7.0